Computed reactions, easiest found (gas phase, no zero-point energy; reactants and products apart; closed-shell steps only)

reactant: CO/C(C)=C\C(=O)C=N
product: COC1(C)C=C(C=N)O1
barrier: 152 ± 3 kJ/mol
reaction energy: +86 ± 3 kJ/mol

reactant: CCC1=CC1=N.CSC1=CCN1
product: CCC1([NH+]2CC=C2SC)C=C1[NH-]
barrier: 87 ± 4 kJ/mol
reaction energy: +57 ± 4 kJ/mol

reactant: CCC1=CC1=N.CSC1=CCN1
product: CC[C@H]1C(=N)[C@@H]1[C@]1(SC)C=CN1
barrier: 127 ± 4 kJ/mol
reaction energy: -131 ± 4 kJ/mol

reactant: CCC1=CC1=N.CSC1=CCN1
product: CC[C@H]1C(=N)[C@@H]1[C@@]1(SC)C=CN1
barrier: 222 ± 9 kJ/mol
reaction energy: -143 ± 4 kJ/mol

reactant: CCOC(N)(F)CC(C)=O
product: CCOC(=N)CC(C)=O.F
barrier: 139 ± 3 kJ/mol
reaction energy: +44 ± 3 kJ/mol

reactant: CCOC(N)(F)CC(C)=O
product: CCO/C(N)=C\C(C)=O.F
barrier: 166 ± 3 kJ/mol
reaction energy: +74 ± 3 kJ/mol

reactant: CCOC(N)(F)CC(C)=O
product: CCO[C@]1(F)C[C@@](C)(O)N1
barrier: 244 ± 3 kJ/mol
reaction energy: +57 ± 3 kJ/mol

reactant: CCOC(N)(F)CC(C)=O
product: CC(=O)CC(=N)F.CCO
barrier: 256 ± 3 kJ/mol
reaction energy: +84 ± 3 kJ/mol

reactant: CCOC(N)(F)CC(C)=O
product: C=C(O)CC(N)(F)OCC
barrier: 316 ± 3 kJ/mol
reaction energy: +36 ± 3 kJ/mol

reactant: CCC(=O)P(Br)CNCN=N
product: CCC(=O)P(Br)CNC.N#N
barrier: 179 ± 3 kJ/mol
reaction energy: -211 ± 3 kJ/mol

reactant: CCC(=O)P(Br)CNCN=N
product: CCC(=O)P(Br)CN1CN1N
barrier: 346 ± 3 kJ/mol
reaction energy: +123 ± 3 kJ/mol

reactant: C[C@H]1POCO[C@]1(C)CO
product: C=C(CO)C(C)POCO
barrier: 262 ± 3 kJ/mol
reaction energy: +57 ± 3 kJ/mol

reactant: C[C@H]1POCO[C@]1(C)CO
product: CO[C@](C)(CO)[C@@H](C)P=O
barrier: 269 ± 3 kJ/mol
reaction energy: +13 ± 3 kJ/mol

reactant: C[C@H]1POCO[C@]1(C)CO
product: CC(=P)C(C)(CO)OCO
barrier: 325 ± 3 kJ/mol
reaction energy: +105 ± 3 kJ/mol

reactant: C[C@H]1POCO[C@]1(C)CO
product: C=O.C[C@H]1POCO[C@H]1C
barrier: 413 ± 3 kJ/mol
reaction energy: +76 ± 3 kJ/mol

reactant: NCN(CF)SC(F)=S
product: FC(=S)S.N/C=N/CF
barrier: 183 ± 3 kJ/mol
reaction energy: +2 ± 3 kJ/mol

reactant: NCN(CF)SC(F)=S
product: FC(=S)S.NC/N=C\F
barrier: 207 ± 3 kJ/mol
reaction energy: +35 ± 3 kJ/mol

reactant: NCN(CF)SC(F)=S
product: C=N.FCNSC(F)=S
barrier: 241 ± 3 kJ/mol
reaction energy: +85 ± 3 kJ/mol

reactant: C=C1C=C(C)C(Br)C(=N)C1
product: CC1=CC(=N)CC(CBr)=C1
barrier: 178 ± 9 kJ/mol
reaction energy: -11 ± 3 kJ/mol

reactant: C=C1C=C(C)C(Br)C(=N)C1
product: CC1=CC(C)=C(Br)C(=N)C1
barrier: 283 ± 3 kJ/mol
reaction energy: -14 ± 3 kJ/mol

reactant: C=C1C=C(C)C(Br)C(=N)C1
product: C=C1CC(=N)[C@H](Br)[C@@H]2C[C@H]12
barrier: 337 ± 9 kJ/mol
reaction energy: +62 ± 3 kJ/mol

reactant: C=C1C=C(C)C(Br)C(=N)C1
product: C=C(/C=C(/C)CBr)CC#N
barrier: 411 ± 3 kJ/mol
reaction energy: +40 ± 3 kJ/mol

reactant: C/C=C(\CCC)C(=S)CC
product: C=C/C(CCC)=C(\S)CC
barrier: 212 ± 3 kJ/mol
reaction energy: +13 ± 3 kJ/mol

reactant: C/C=C(\CCC)C(=S)CC
product: CCC(=S)[C@]1(CC)C[C@H]1C
barrier: 285 ± 9 kJ/mol
reaction energy: +27 ± 3 kJ/mol

reactant: C/C=C(\CCC)C(=S)CC
product: C=C.CCCC(=C=S)CC
barrier: 286 ± 3 kJ/mol
reaction energy: +134 ± 3 kJ/mol

reactant: C/C=C(\CCC)C(=S)CC
product: C=C/C(CCC)=C(/S)CC
barrier: 289 ± 3 kJ/mol
reaction energy: +9 ± 3 kJ/mol

reactant: C/C=C(\CCC)C(=S)CC
product: C=CC(=C)C(=S)CC.CC
barrier: 336 ± 9 kJ/mol
reaction energy: +102 ± 3 kJ/mol

reactant: F[C@@H]1C[C@@](P)(Cl)C1
product: Cl.FC1CC(=P)C1
barrier: 227 ± 2 kJ/mol
reaction energy: +68 ± 2 kJ/mol

reactant: C=NBC(=C)N.C[SiH2]CC=S
product: C=NBC(=N)CSCC[SiH2]C
barrier: 90 ± 3 kJ/mol
reaction energy: -77 ± 3 kJ/mol

reactant: C=NBC(=C)N.C[SiH2]CC=S
product: C=NBC(=C)NSCC[SiH2]C
barrier: 221 ± 3 kJ/mol
reaction energy: -51 ± 3 kJ/mol

reactant: CN=C=C1OCCCC1=O
product: OC1=C(C2=NC2)OCCC1
barrier: 199 ± 3 kJ/mol
reaction energy: +34 ± 3 kJ/mol

reactant: CN=C=C1OCCCC1=O
product: C=CCC(=O)C(=O)/C=N\C
barrier: 276 ± 3 kJ/mol
reaction energy: -1 ± 3 kJ/mol

reactant: CN=C=C1OCCCC1=O
product: CN=C=C=C(O)CCC=O
barrier: 336 ± 3 kJ/mol
reaction energy: +64 ± 3 kJ/mol

reactant: CN=C=C1OCCCC1=O
product: C=CCOC(=C=NC)C=O
barrier: 385 ± 3 kJ/mol
reaction energy: +103 ± 3 kJ/mol

reactant: BC(C)=C=C=C1CN1
product: BC(C)=C=C=C=NC
barrier: 214 ± 2 kJ/mol
reaction energy: -84 ± 2 kJ/mol

reactant: BC(C)=C=C=C1CN1
product: BC(C)=C=C1C2CN12
barrier: 252 ± 9 kJ/mol
reaction energy: +48 ± 2 kJ/mol

reactant: BC(C)=C=C=C1CN1
product: CNC#CC1=C(C)B1
barrier: 267 ± 2 kJ/mol
reaction energy: -119 ± 2 kJ/mol

reactant: BC(C)=C=C=C1CN1
product: B/C(C)=C\C#CC=N
barrier: 404 ± 9 kJ/mol
reaction energy: -128 ± 2 kJ/mol